Loss of water, calculated barrier and reaction energy (electronic energies, gas phase; products apart; closed-shell steps only; from a machine-learned potential)

barrier, reaction energy in eV
- CC#CC(C)(O)C#N → C=C=C=C(C)C#N.O: 3.19 ± 0.02, 0.74 ± 0.02
- N#CC(O)(CO)C(F)(F)F → N#C/C(=C/O)C(F)(F)F.O: 3.50 ± 0.03, 0.28 ± 0.03
- N#CC(O)CO → C=C(O)C#N.O: 3.06 ± 0.02, 0.42 ± 0.02
- C=C(CSC)C(O)(S)NC → C=C(CSC)/C(S)=N/C.O: 2.14 ± 0.03, 0.19 ± 0.03
- CC(=O)C(O)(C#N)CCCO → C=CCC(O)(C#N)C(C)=O.O: 3.25 ± 0.03, 0.59 ± 0.03
- CC(O)(C#N)CCl → C=C(C#N)CCl.O: 3.21 ± 0.02, 0.62 ± 0.02
- COc1ccc(CC(O)(C#N)C(=O)O)cc1 → COc1ccc(/C=C(/C#N)C(=O)O)cc1.O: 3.22 ± 0.05, 0.35 ± 0.05
- C=CC(=O)CCO → C=CC(=O)C=C.O: 2.90 ± 0.01, 0.63 ± 0.01
- COCCC(O)C#N → COC/C=C/C#N.O: 3.19 ± 0.02, 0.43 ± 0.02
- CN1CCSCC1(O)S → CN1CCSCC1=S.O: 1.78 ± 0.03, -0.03 ± 0.03
- CC(=O)CCC(O)(S)C#N → CC(=O)CCC(=S)C#N.O: 1.54 ± 0.03, 0.50 ± 0.03
- C=C[C@H]1C=C[C@H]1N(O)[C@H](O)S → C=C[C@H]1C=C/C1=N/[C@H](O)S.O: 2.73 ± 0.03, -1.20 ± 0.03
- COCC(O)(C#N)CP(C)C → COC/C(C#N)=C/P(C)C.O: 3.12 ± 0.03, 0.51 ± 0.03
- CO[C@H](C)[C@@H](C)C(O)O → COC(C)/C(C)=C\O.O: 3.36 ± 0.02, 0.71 ± 0.02
- N#CC(O)(CCl)CC1CC1 → N#C/C(=C\Cl)CC1CC1.O: 3.23 ± 0.03, 0.52 ± 0.03